Computed activation energies (gas phase, no zero-point energy; relative to separate molecules; closed-shell steps only)

Start: C=C(N)/N=N/C.OCCNCF
* C=C(N)NNC.O=CCNCF, activation energy 157 ± 4 kJ/mol


Start: N[C@@H]1C[SiH2]C[C@H](F)C1
* F.NC1C=CC[SiH2]C1, activation energy 247 ± 2 kJ/mol
* FC1CC=C[SiH2]C1.N, activation energy 268 ± 2 kJ/mol
* FC1C=CC[SiH2]C1.N, activation energy 307 ± 2 kJ/mol
* C=C(F)CC(N)C[SiH3], activation energy 381 ± 3 kJ/mol
* C[SiH2]CC(F)CC=N, activation energy 411 ± 2 kJ/mol
* C[C@H](F)C[C@H](N)C=[SiH2], activation energy 418 ± 2 kJ/mol
* CC(F)C[SiH2]CC=N, activation energy 431 ± 2 kJ/mol


Start: CCCC1CCSN1C
* C=NC(CCC)CCS, activation energy 263 ± 9 kJ/mol
* CCCC(CC=S)NC, activation energy 283 ± 3 kJ/mol
* C=CC(CCC)N(C)S, activation energy 326 ± 9 kJ/mol


Start: CCCC=C(C)C
* C=CC(=C)C.CC, activation energy 313 ± 8 kJ/mol
* CC1(C)CCCC1, activation energy 436 ± 1 kJ/mol